Easiest reactions found, calculated (electronic energies, gas phase; reactants and products apart; ±0.8 kcal/mol)

reaction, reaction energy, barrier (kcal/mol)
CC=C=C(Br)C(C)(CC)PC -> C/C=C/C(Br)=C(/C)CC.C=P | 11.3 | 40.8
CC=C=C(Br)C(C)(CC)PC -> C=C(CC)PC.CCC#CBr | 31.1 | 68.6
CC=C=C(Br)C(C)(CC)PC -> CCP(C)C(C)(C#CBr)CC | 3.3 | 83.3
C/N=C\SN.C=C(C)SCC -> C=NC(SN)C(C)(C)SCC | -17.8 | 40.0
C/N=C\SN.C=C(C)SCC -> CCSC(C)(C)NS/C=N\C | -18.5 | 49.2
C/N=C\SN.C=C(C)SCC -> CCSC(C)CNS/C=N\C | -15.1 | 57.0